C#CCCC(=O)F with 5 partners: lowest calculated barriers found (electronic energies, gas phase; reactants and products apart; ±0.8 kcal/mol)

| partner | products | barrier (kcal/mol) | reaction energy (kcal/mol) |
|---|---|---|---|
| nitrone | CN1CC=C(CCC(=O)F)O1 | 11.8 | -48.2 |
| methylamine | C#CCCC(=O)NC.F | 19.7 | -11.7 |
| hydrogen chloride | C#CCCC(=O)Cl.F | 28.6 | 3.2 |
| methyl vinyl ether | COC(C)C=C=CCC(=O)F | 39.1 | -23.6 |
| furan | O=C(F)CC=C=CC1C=COC1 | 42.9 | -5.7 |